Calculated reactions (gas phase, no zero-point energy; relative to separate molecules; closed-shell steps only; ±0.03 eV)

Start: Br.COS(=O)(=O)OC
- CBr.COS(=O)(=O)O: barrier 2.53 eV
- COBr.COS(=O)O: barrier 3.10 eV
- COS(O)(OC)OBr: barrier 3.19 eV

---

Start: Br.COS(=O)(=O)OCCC(=O)O
- COS(=O)(=O)OCCC(O)(O)Br: barrier 1.04 eV
- COS(=O)OCCC(=O)O.OBr: barrier 3.01 eV

---

Start: COS(=O)(=O)OCOC(C)=O.Cl
- CC(=O)Cl.COS(=O)(=O)OCO: barrier 1.59 eV

---

Start: COS(=O)(=O)OC.Cl
- CCl.COS(=O)(=O)O: barrier 2.76 eV
- COCl.COS(=O)O: barrier 3.52 eV
- COS(O)(OC)OCl: barrier 3.70 eV

---

Start: COS(=O)(=O)OC[SiH3].Cl
- COS(=O)(=O)OC.[SiH3]Cl: barrier 2.02 eV
- CO.O=S(=O)(Cl)OC[SiH3]: barrier 2.52 eV
- COS(=O)OC[SiH3].OCl: barrier 3.49 eV

---

Start: COS(=O)(=O)OCC=O.Cl
- COS(=O)(=O)OCC(O)Cl: barrier 1.48 eV
- COS(=O)(=O)Cl.O=CCO: barrier 2.44 eV
- COS(=O)(=O)OCCl.[CH]O: barrier 4.46 eV

---

Start: C#N.COS(=O)(=O)OCOC(F)(F)F
- COS(=O)(=O)O/C=N\COC(F)(F)F: barrier 1.81 eV
- COS(=O)(=NC=O)OCOC(F)(F)F: barrier 2.68 eV

---

Start: C#N.COS(=O)(=O)OC
- COS(=O)(=NC=O)OC: barrier 2.70 eV
- C/N=C\OS(=O)(=O)OC: barrier 2.89 eV
- CO/C=N\S(=O)(=O)OC: barrier 3.29 eV
- COS1(=O)(OC=N)CO1: barrier 3.68 eV
- COS(=O)(=O)OCC=N: barrier 4.33 eV